Loss of acetylene: 8 computed examples (electronic energies, gas phase; products apart, ions in contact; closed-shell steps only)

(reaction energy; kcal/mol)
- C=COC#CN=C(C)C → C#C.CC(C)=NC=C=O: 1.6 ± 0.7
- C=CC/C(C)=N\COC → C#C.C=C(C)NCOC: 39.5 ± 0.6
- C=CSC(=C)OC → C#C.COC(C)=S: 19.9 ± 0.5
- C=CO/C=C(\N)C(C)=N → C#C.CC(=N)C(N)C=O: 32.7 ± 0.6
- C=CC(Cl)(C=C)OCC → C#C.C/C=C(\Cl)OCC: 37.2 ± 0.6
- C/C([O-])=C\C=O → C#C.CC(=O)[O-]: 27.1 ± 0.2
- C=CCC(=C=C=O)COC → C#C.C=C(C=C=O)COC: 22.4 ± 0.4
- C#CC(N)=C=C=O → C#C.N=C=C=C=O: 21.9 ± 0.5